Retro-[3+2] cycloaddition: 10 computed examples (gas phase, electronic energies; products apart; closed-shell steps only; from a machine-learned potential, ±0.03 eV)

reaction energy, barrier in eV
NC1CN=NN1 | C=CN.[N-]=[N+]=N | 1.05 | 1.90
c1ccc(C2CN=NN2)cc1 | C=[N+]=[N-].N=Cc1ccccc1 | 1.02 | 1.72
FCC1CN=NN1 | C=[N+]=[N-].N=CCF | 1.16 | 1.78
CC(C)C1CN=NN1 | C=CC(C)C.[N-]=[N+]=N | 1.11 | 2.02
COCC1CN=NN1 | C=CCOC.[N-]=[N+]=N | 1.20 | 2.06
CC(C)C1(N)[BH2-][NH2+]CC1 | C=C.CC(C)C(=[NH2+])[BH2-]N | 1.35 | 2.58
COC(=O)N1CCN=N1 | C=C.COC(=O)N=[N+]=[N-] | 1.22 | 2.08
CSN1CCN=N1 | C=C.CSN=[N+]=[N-] | 1.31 | 1.94
c1coc(C2CN=NN2)c1 | C=Cc1ccco1.[N-]=[N+]=N | 0.91 | 1.84
FC(F)(F)C1CN=NN1 | C=[N+]=[N-].N=CC(F)(F)F | 1.31 | 1.76